Isomers, calculated energies in kcal/mol (electronic energies, gas phase; best shapes found; ±0.5 kcal/mol)

NCOC(=O)CBr < OC1(CBr)NCO1 < NCO/C(O)=C\Br
0.0, 24.9, 28.1